Calculated barriers for different R in [R]CC(=O)OP(=O)(O)O ([1,3] hydrogen shift) (gas phase, electronic energies; closed-shell steps only; lowest routes found; ±0.8 kcal/mol)

R = trifluoromethoxy: O=C(COC(F)(F)F)OP(=O)(O)O → O=P(O)(O)O/C(O)=C\OC(F)(F)F

R,barrier / kcal/mol,reaction energy / kcal/mol
methoxycarbonyl,66.0,18.6
trifluoromethoxy,76.0,23.0
propynyl,72.7,15.4
isopropyl,78.8,24.7
methoxy,82.3,19.9
2-furyl,73.3,20.8
chloro,73.5,24.3
oxiranyl,77.4,15.3